Easiest reactions found, calculated (electronic energies, gas phase; relative to separate molecules; products apart, ions in contact; closed-shell steps only)

Reactant: CCNC(=C=N)C(C)=O
Product: CCN/C(C#N)=C(\C)O
Barrier: 29.0 ± 0.6 kcal/mol
Reaction energy: -16.3 ± 0.6 kcal/mol

Reactant: CCNC(=C=N)C(C)=O
Product: CC/N=C1\C(=N)C1(C)O
Barrier: 50.1 ± 0.6 kcal/mol
Reaction energy: 39.0 ± 0.6 kcal/mol

Reactant: CCNC(=C=N)C(C)=O
Product: C=C.CC(=O)C(=N)C=N
Barrier: 58.7 ± 0.6 kcal/mol
Reaction energy: 12.4 ± 0.7 kcal/mol

Reactant: CCNC(=C=N)C(C)=O
Product: C=C(O)C(=C=N)NCC
Barrier: 70.5 ± 0.6 kcal/mol
Reaction energy: 15.9 ± 0.6 kcal/mol

Reactant: CCNC(=C=N)C(C)=O
Product: C.CCNC(=C=O)C#N
Barrier: 79.0 ± 0.6 kcal/mol
Reaction energy: 10.9 ± 0.6 kcal/mol

Reactant: CCNC(=C=N)C(C)=O
Product: C.C=NC(=C=N)C(C)=O
Barrier: 104.1 ± 0.6 kcal/mol
Reaction energy: 18.9 ± 0.7 kcal/mol

Reactant: C=N/C(Cl)=N/C(C)(O)Cl
Product: C=NC(Cl)(Cl)/N=C(\C)O
Barrier: 24.8 ± 0.6 kcal/mol
Reaction energy: -1.4 ± 0.6 kcal/mol

Reactant: C=N/C(Cl)=N/C(C)(O)Cl
Product: C=N/C(Cl)=N/C(C)=O.Cl
Barrier: 25.6 ± 0.6 kcal/mol
Reaction energy: 1.4 ± 0.6 kcal/mol

Reactant: C=N/C(Cl)=N/C(C)(O)Cl
Product: C=N/C(Cl)=N/C(=C)O.Cl
Barrier: 38.6 ± 0.7 kcal/mol
Reaction energy: 18.8 ± 0.6 kcal/mol

Reactant: C=N/C(Cl)=N/C(C)(O)Cl
Product: C=NC(=N)Cl.CC(=O)Cl
Barrier: 42.7 ± 0.6 kcal/mol
Reaction energy: 3.0 ± 0.6 kcal/mol

Reactant: ClC1C=CNC1.OCC(O)CBr
Product: OC[C@H](O)C[C@@H]1C=[NH+]C[C@H]1Cl.[Br-]
Barrier: 54.3 ± 0.9 kcal/mol
Reaction energy: -19.1 ± 0.8 kcal/mol

Reactant: ClC1C=CNC1.OCC(O)CBr
Product: OC[C@H](CBr)O[C@@H]1CNC[C@H]1Cl
Barrier: 63.7 ± 0.8 kcal/mol
Reaction energy: -6.3 ± 0.8 kcal/mol

Reactant: CC[C@](C)(C#N)[C@](C)(N)Cl
Product: CCC(C)(C#N)C(C)=N.Cl
Barrier: 22.8 ± 0.7 kcal/mol
Reaction energy: 14.7 ± 0.7 kcal/mol

Reactant: CC[C@](C)(C#N)[C@](C)(N)Cl
Product: CC(=N)Cl.CCC(C)C#N
Barrier: 104.0 ± 0.7 kcal/mol
Reaction energy: 15.2 ± 0.7 kcal/mol

Reactant: C=CC#CN=N.[BH-]1=C=CC[N+]#C1
Product: C=CC(=C=[N+]=N)C1=NCC=C=[BH-]1
Barrier: 9.5 ± 2.2 kcal/mol
Reaction energy: -30.0 ± 2.2 kcal/mol

Reactant: C=CC#CN=N.[BH-]1=C=CC[N+]#C1
Product: C=CC(=C=[N+]=N)C1=CCN=C=[BH-]1
Barrier: 10.1 ± 0.9 kcal/mol
Reaction energy: -38.0 ± 2.2 kcal/mol

Reactant: C=CC#CN=N.[BH-]1=C=CC[N+]#C1
Product: C=CC#CN1NC2=CC[N+]#C[BH-]21
Barrier: 10.9 ± 0.8 kcal/mol
Reaction energy: -53.3 ± 0.8 kcal/mol

Reactant: C=CC#CN=N.[BH-]1=C=CC[N+]#C1
Product: C=C/C(=C\N=N)c1[bH-]c#[n+]cc1
Barrier: 23.2 ± 1.1 kcal/mol
Reaction energy: -92.3 ± 0.8 kcal/mol

Reactant: C[C@]12CC[C@H](CO1)S2
Product: CC1=CCC(S)CO1
Barrier: 48.2 ± 0.6 kcal/mol
Reaction energy: 7.8 ± 0.6 kcal/mol

Reactant: C[C@]12CC[C@H](CO1)S2
Product: C=C1CCC(S)CO1
Barrier: 57.5 ± 0.6 kcal/mol
Reaction energy: 13.0 ± 0.6 kcal/mol

Reactant: C[C@]12CC[C@H](CO1)S2
Product: CC1=CCC(CO)S1
Barrier: 61.1 ± 0.6 kcal/mol
Reaction energy: 3.6 ± 0.6 kcal/mol

Reactant: C[C@]12CC[C@H](CO1)S2
Product: C=C1CCC(CO)S1
Barrier: 67.3 ± 0.6 kcal/mol
Reaction energy: 6.3 ± 0.6 kcal/mol

Reactant: C[C@]12CC[C@H](CO1)S2
Product: CC1(S)CCC=CO1
Barrier: 69.5 ± 2.1 kcal/mol
Reaction energy: 7.8 ± 0.6 kcal/mol

Reactant: C[C@]12CC[C@H](CO1)S2
Product: CC1(S)CC=CCO1
Barrier: 70.5 ± 2.1 kcal/mol
Reaction energy: 11.5 ± 0.6 kcal/mol

Reactant: C[C@]12CC[C@H](CO1)S2
Product: C[C-]1CCC(C=O)[SH+]1
Barrier: 75.9 ± 0.6 kcal/mol
Reaction energy: 61.7 ± 0.6 kcal/mol

Reactant: NC1NN=CO1
Product: N/C=[NH+]\N=C/[O-]
Barrier: 15.7 ± 0.4 kcal/mol
Reaction energy: -1.8 ± 0.4 kcal/mol

Reactant: NC1NN=CO1
Product: N=CO/C=N\N
Barrier: 52.2 ± 0.4 kcal/mol
Reaction energy: 11.3 ± 0.4 kcal/mol

Reactant: NC1NN=CO1
Product: N/C=N/NC=O
Barrier: 62.4 ± 0.4 kcal/mol
Reaction energy: -7.4 ± 0.4 kcal/mol

Reactant: O=c1[nH]cco1
Product: Oc1ncco1
Barrier: 56.5 ± 0.4 kcal/mol
Reaction energy: 9.5 ± 0.4 kcal/mol

Reactant: O=c1[nH]cco1
Product: O=C1N[C]CO1
Barrier: 58.9 ± 0.5 kcal/mol
Reaction energy: 33.6 ± 0.4 kcal/mol

Reactant: O=c1[nH]cco1
Product: O=C=NCC=O
Barrier: 69.9 ± 0.4 kcal/mol
Reaction energy: 9.5 ± 0.5 kcal/mol

Reactant: O=c1[nH]cco1
Product: O=C/C=N\C=O
Barrier: 79.0 ± 0.4 kcal/mol
Reaction energy: 31.0 ± 0.5 kcal/mol